Calculated relative energies of isomers, eV (gas phase, electronic energies; best shapes found)

isomer,energy
NOC1(F)C=CNCS1,0.00
NCSC1=C(F)ONC1,0.44 ± 0.03
C#CC(F)(ON)SCN,1.70 ± 0.03

---

isomer,energy
NCSC(=O)CB(O)O,0.00
NC/[S+]=C(\O)C=[B-](O)O,0.63 ± 0.03
NCSC1(O)CB(O)O1,1.44 ± 0.03

---

isomer,energy
C=C(C)CSC(C)=O,0.00
CC(=O)CCC1CS1,0.18 ± 0.02
CC(=O)SCC1CC1,0.37 ± 0.02
CC(=O)[C@H]1C[C@H]1CS,0.52 ± 0.02

---

isomer,energy
OC1(CCl)CCCS1,0.00
CCCSC(=O)CCl,0.15 ± 0.03
O=C(CCl)CCCS,0.41 ± 0.03
CCCOC(=S)CCl,0.66 ± 0.03
CCCS/C(O)=C\Cl,1.00 ± 0.03

---

isomer,energy
O=C1CC(=S)C=C1O,0.00
O=C1C=C(S)CC1=O,0.27 ± 0.02
O=C1CC(=S)CC1=O,0.58 ± 0.02
C=C1OC(=S)CC1=O,0.59 ± 0.02
O=C=CC(=S)CC=O,1.01 ± 0.02
O=C1C=C([S-])CC1=[OH+],1.02 ± 0.02

---

isomer,energy
NC(=O)N=C1C=C1,0.00
NC1=NC2=CC2O1,1.39 ± 0.02
N=C1NC2=CC2O1,1.62 ± 0.02

---

isomer,energy
CCC1CC=C(N)C1=O,0.00
CCC1=C(O)C(N)=CC1,0.63 ± 0.03
C/C=C1/CC=C(N)C1O,0.85 ± 0.03
CCC1=CC=C(N)C1O,0.87 ± 0.03
C/C=C1/CCC(=N)C1O,0.90 ± 0.03
C/C=C/C/C=C(/N)C=O,1.20 ± 0.03
C/C=C1/CC[C@]2(N)O[C@H]12,1.26 ± 0.03

---

isomer,energy
C=CCCCC(=O)OC,0.00
COC(O)=C1CCCC1,0.50 ± 0.02
C=CCC/C=C(/O)OC,1.28 ± 0.02

---

isomer,energy
O=CC1=CCNCP1,0.00
C1=C2PCNCC2O1,1.15 ± 0.02
C=NCC1OCC1=P,1.82 ± 0.02
C1=C2[P-]C[NH2+]CC2O1,2.88 ± 0.02

---

isomer,energy
CCC(=N\C)/C(O)=C(\C)SC,0.00
CC/C(NC)=C(\OC)C(C)=S,0.39 ± 0.03
CCC(=N\C)/C(OC)=C(\C)S,0.57 ± 0.03